Isomers by computed energy, kcal/mol (electronic energies, gas phase; best shapes found; from a machine-learned potential, ±0.5 kcal/mol)

| isomer | energy |
|---|---|
| C=C=CC(=O)F | 0.0 |
| C#CCC(=O)F | 4.1 |
| C#CC(F)C=O | 28.5 |
| C#C[C@H]1O[C@@H]1F | 41.0 |
| FC1C=C=CO1 | 63.6 |

| isomer | energy |
|---|---|
| CN1CCC(=O)C1 | 0.0 |
| CN1C=C(O)CC1 | 13.1 |
| CN1CC=C(O)C1 | 13.6 |
| C=NCCC(=C)O | 16.1 |
| C=CN(C)CC=O | 20.2 |
| CN(C)CC=C=O | 23.0 |
| OC12CCN(C1)C2 | 26.4 |